Computed activation energies (electronic energies, gas phase; relative to separate molecules; machine-learned potential, ±0.03 eV)

CCO/C(O)=N/OC

| product | barrier (eV) | kind |
|---|---|---|
| C=C.CONC(=O)O | 1.91 | loss of ethylene |
| CCOC(=O)NOC | 2.37 |  |
| CCN(OC)C(=O)O | 2.47 | [1,3] shift of a group |
| C=C.CON=C(O)O | 2.87 | loss of ethylene |

* * *

OC1=C(OC(F)=S)S1

| product | barrier (eV) | kind |
|---|---|---|
| [OH+]=C=C([S-])OC(F)=S | 0.45 | ring opening |

* * *

CC(=N)CN=O.OC1=NCC1Cl

| product | barrier (eV) | kind |
|---|---|---|
| C[C@@](N)(CN=O)N1C[C@H](Cl)C1=O | 0.03 | addition |

* * *

C=CN(C)C(C)(Br)CF

| product | barrier (eV) | kind |
|---|---|---|
| Br.C=CN(C)C(=C)CF | 1.11 | loss of hydrogen bromide |
| C/C(Br)=C\F.C/C=N/C | 2.74 |  |
| C/C=N/C.C=C(Br)CF | 2.76 |  |
| C=C[NH+](C)C(=C)CF.[Br-] | 3.29 | loss of bromide |
| C=C/N=C(/C)CF.CBr | 3.33 | loss of bromomethane |

* * *

COC/[O+]=C(/C)CCBr

| product | barrier (eV) | kind |
|---|---|---|
| C=[O+]COC(C)CCBr | 1.58 | [1,5] hydrogen shift |
| C/C=[O+]/COC.C=CBr | 2.18 |  |
| COC[O+]1[C@@H](C)[C@@]1(C)Br | 2.76 |  |

* * *

FC1=C(S)C[SiH2]O1

| product | barrier (eV) | kind |
|---|---|---|
| F[C@@]12O[SiH2]C[C@@H]1S2 | 1.97 |  |
| O=C(F)/C(S)=C\[SiH3] | 2.87 |  |
| C=C(S)C(F)[O+]=[SiH-] | 2.94 |  |
| CC(=S)C1(F)O[SiH2]1 | 3.63 |  |